Computed reactions, easiest found (electronic energies, gas phase; relative to separate molecules; products apart, ions in contact)

F/C(S)=C/P.NN=C=C=O

| product | barrier (kJ/mol) | reaction energy (kJ/mol) |
|---|---|---|
| F/C([S-])=C/P.N/N=C/C#[O+] | -9 ± 3 | -39 ± 3 |
| N/N=C1/C(=O)[C@](F)(S)[C@@H]1P | 78 ± 3 | -180 ± 3 |

C[BH-](C)/[O+]=C\CBr

| product | barrier (kJ/mol) | reaction energy (kJ/mol) |
|---|---|---|
| CBOC(C)CBr | 94 ± 2 | -187 ± 2 |
| CB(C)O/C=C/Br.[H][H] | 99 ± 2 | -54 ± 2 |
| CBC.O/C=C/Br | 306 ± 2 | 68 ± 2 |

C=N/N=C1\NC(C)C(=O)O1

| product | barrier (kJ/mol) | reaction energy (kJ/mol) |
|---|---|---|
| C=[NH+][N-]C1=NC(C)C(=O)O1 | 96 ± 3 | 48 ± 3 |
| C=N/N=c1\[nH]c(C)c(O)o1 | 359 ± 3 | 91 ± 3 |

C#C[C@H]1[C@@H]2C[C@H]1S[C@H]2C

| product | barrier (kJ/mol) | reaction energy (kJ/mol) |
|---|---|---|
| C=C=CC1CC=C(C)S1 | 225 ± 3 | -57 ± 3 |

NN1COCC=C1CO

| product | barrier (kJ/mol) | reaction energy (kJ/mol) |
|---|---|---|
| C=C/C(CO)=N/N.C=O | 166 ± 3 | 82 ± 3 |
| N=[N+]1COCC[C-]1CO | 337 ± 3 | 48 ± 3 |
| C=O.NN1C=CCOC1 | 436 ± 3 | 102 ± 3 |

COCC(=S)CCO

| product | barrier (kJ/mol) | reaction energy (kJ/mol) |
|---|---|---|
| C=C(S)COC.C=O | 152 ± 2 | 85 ± 2 |
| COCC1(S)CCO1 | 171 ± 2 | 36 ± 2 |
| C=C(S)CCO.C=O | 191 ± 2 | 43 ± 2 |
| CO/C=C(/S)CCO | 236 ± 2 | -2 ± 2 |
| C=CC(=S)COC.O | 251 ± 2 | 42 ± 2 |
| C=CO.COCC=S | 254 ± 2 | 104 ± 2 |
| COC/C(S)=C\CO | 260 ± 2 | 20 ± 2 |
| C=O.COCC(C)=S | 284 ± 2 | 75 ± 2 |
| CO.S=C1CCOC1 | 309 ± 2 | 26 ± 2 |
| COCC1CCOS1 | 318 ± 3 | 8 ± 2 |
| COC.S=C1CCO1 | 399 ± 2 | 80 ± 2 |

C=C(CC)PCCC

| product | barrier (kJ/mol) | reaction energy (kJ/mol) |
|---|---|---|
| CCCP1CC1CC | 227 ± 9 | -11 ± 2 |
| CCC/P=C(/C)CC | 245 ± 2 | -7 ± 2 |
| C=PC(=C)CC.CC | 369 ± 9 | 87 ± 2 |
| CC[C@]1(C)PC[C@H]1C | 388 ± 2 | -15 ± 2 |
| CCC1(C)CCCP1 | 391 ± 2 | -74 ± 2 |

C/C(=C/N)C(=O)OP

| product | barrier (kJ/mol) | reaction energy (kJ/mol) |
|---|---|---|
| CC(=C=O)C=N.OP | 162 ± 2 | 169 ± 2 |
| CC(=C=O)CN.O=P | 246 ± 2 | 205 ± 2 |
| CC1(CN)POC1=O | 346 ± 3 | 19 ± 2 |